Reactions found by calculation (gas phase, electronic energies; products apart; closed-shell steps only; from a machine-learned potential, ±0.02 eV)

CONCC(=[O:1])[PH:2]C>>CONC/C([OH:1])=[P:2]\C
broken P2–H3; formed O1–H3
barrier 2.28 eV, ΔE +0.44 eV

CPC(=O)[CH2:3][NH:2][O:1]C>>CPC(=O)[CH:3]=[NH:2].C[OH:1]
broken O1–N2, C3–H4; formed O1–H4
barrier 2.29 eV, ΔE -0.82 eV

CPC(=O)[CH2:4][NH:3][O:2][CH3:1]>>CPC(=O)[CH2:4][NH2:3].[CH2:1]=[O:2]
broken C1–H5, O2–N3, C4–H6; formed N3–H6, C4–H5
barrier 2.86 eV, ΔE -0.95 eV